Retro-[2+2] cycloaddition, calculated (gas phase, electronic energies; products apart; closed-shell steps only; from a machine-learned potential)

(reaction energy, barrier; kJ/mol)
CC[C@H]1C(=O)C[C@@]1(O)CC → C=C(O)CC.CCC=C=O: +102 ± 2, 169 ± 2
C/C=C(\F)C1=CCO1 → C#C/C(F)=C/C.C=O: +98 ± 2, 300 ± 9
CC1(F)SSC1=O → CC(F)=S.O=C=S: -32 ± 2, 211 ± 9
O=C1NC2(CCO2)O1 → N=C=O.O=C1CCO1: -29 ± 2, 125 ± 2
CS[C@H]1CS[C@@]1(C)CO → C=CSC.CC(=S)CO: +100 ± 3, 288 ± 9
CN1[C@H](O)[Si@H]([SiH3])C1(C)C → C/N=C\O.CC(C)=[SiH][SiH3]: +113 ± 3, 236 ± 9